Loss of methanethiol, calculated reaction energy (gas phase, no zero-point energy; products apart; closed-shell steps only; ±3 kJ/mol)

reaction energy in kJ/mol
- CNC(=O)CS → CN=C=O.CS: +79
- C=C=C(CO)C(N)(O)SC → C=C=C(CO)C(=N)O.CS: +25
- CSCNC(=O)CCCO → C=NC(=O)CCCO.CS: +140
- CSCNC(=O)COS(=O)(=O)O → C=NC(=O)COS(=O)(=O)O.CS: +147
- CS[C@@]1(C)C[C@@]1(C)C1CC1 → C=C1CC1(C)C1CC1.CS: +136
- CSCNC(=O)CP(=O)(O)O → C=NC(=O)CP(=O)(O)O.CS: +158
- C/C=C(/[SiH2]OC)SC → CC=C=[SiH]OC.CS: +225
- CCCNC(=O)CS → CCCN=C=O.CS: +78
- C#CCCNC(=O)CS → C#CCCN=C=O.CS: +83
- CP(C)CNC(=O)CS → CP(C)CN=C=O.CS: +84